Calculated reactions, lowest barriers found (gas phase, no zero-point energy; products apart; from a machine-learned potential, ±1.6 kJ/mol)

reaction, barrier, reaction energy (kJ/mol)
CC(=O)OC1C=COC1 >> CC(=O)OC1C=CCO1  144  -3
CC(=O)OC1C=COC1 >> CC(=O)O.c1ccoc1  160  -8
CC(=O)OC1C=COC1 >> CC(=O)O[C@@H]1C[C@@H]1C=O  250  +43
CC(=O)OC1C=COC1 >> C=C1O[C@@H]2CO[C@@H](C2)O1  291  +74
CC(=O)OC1C=COC1 >> CC(=O)O/C(C)=C/C=O  294  -4